Computed reactions, easiest found (gas phase, no zero-point energy; products apart; machine-learned potential, ±3 kJ/mol)

Start: COCC(N)(C=O)CO
  C=O.COC/C(N)=C/O   activation energy 164 kJ/mol; ΔE 109 kJ/mol  (loss of formaldehyde)
  C=O.COC/C(N)=C\O   activation energy 175 kJ/mol; ΔE 122 kJ/mol  (loss of formaldehyde)
  COC[C@]1(N)CO[C@@H]1O   activation energy 223 kJ/mol; ΔE 48 kJ/mol
  COC[C@]1(CO)N[C@H]1O   activation energy 270 kJ/mol; ΔE 74 kJ/mol
  CO[CH-]C([NH3+])(C=O)CO   activation energy 287 kJ/mol; ΔE 262 kJ/mol  ([1,3] hydrogen shift)
  COCC1(N)[C@H](O)[C@H]1O   activation energy 314 kJ/mol; ΔE 79 kJ/mol
  C=O.COCC(N)C=O   activation energy 341 kJ/mol; ΔE 98 kJ/mol  (loss of formaldehyde)
  COC.N=C(C=O)CO   activation energy 440 kJ/mol; ΔE 95 kJ/mol